Calculated reactions (electronic energies, gas phase)

product, barrier (kcal/mol)

# C#CC(C)(N)OP
C=C(P[O-])C(C)=[NH2+]	27.3 ± 0.5
C#CC(C)=N.OP	41.9 ± 0.5
CC12[NH2+][C-]1CPO2	42.2 ± 0.5
C=C1POC1(C)N	46.5 ± 2.1
CC(N)=C=COP	48.8 ± 0.5  ([1,3] shift of a group)
C#CC(=C)OP.N	78.3 ± 0.5  (loss of ammonia)
# N#CC(N)Br
Br.N#CC=N	30.0 ± 0.3  (loss of hydrogen bromide)
NC=C=NBr	49.4 ± 2.0  ([1,3] shift of a group)